Easiest reactions found, calculated (gas phase, no zero-point energy; relative to separate molecules; from a machine-learned potential)

reaction, barrier, reaction energy (kcal/mol)
C=CC(=C)C.COCOC >> COC(CC=C(C)C)OC  52.9 ± 2.1  -23.1 ± 0.4
C=CC(=C)C.COCOC >> C/C=C(/C)CCOCOC  57.4 ± 2.0  -20.3 ± 0.4